Computed activation energies (gas phase, no zero-point energy; relative to separate molecules; closed-shell steps only)

From CSC1=NCC(C)SC1
  C=NC(=C)SC.CC=S   barrier 57.5 ± 0.7 kcal/mol
  C=CSCC(N=C)SC   barrier 71.5 ± 0.6 kcal/mol
  C=CC/N=C(\CS)SC   barrier 72.4 ± 0.6 kcal/mol
  CCC/N=C(\C=S)SC   barrier 77.7 ± 2.1 kcal/mol
From CC#CC(C)(N)CO
  CC1=[C-]C(C)(CO)[NH2+]1   barrier 53.9 ± 0.6 kcal/mol
  C=C=[C-]C(C)([NH3+])CO   barrier 60.0 ± 0.6 kcal/mol
  C[C@@H]1OC[C@]2(C)[NH2+][C-]12   barrier 76.7 ± 0.6 kcal/mol
  C/C(O)=C1/CC1(C)N   barrier 77.5 ± 0.6 kcal/mol
  C/C=C1/OCC1(C)N   barrier 78.9 ± 0.6 kcal/mol
  C/C=C1/NC1(C)CO   barrier 87.4 ± 0.6 kcal/mol
  C=O.CC#CC(C)N   barrier 94.4 ± 0.6 kcal/mol
From CO[C@@H](O)[C@@](C)(N)[SiH3]
  CO/C=C(\C)N.O[SiH3]   barrier 44.5 ± 0.6 kcal/mol
  CC(N)([SiH3])C=O.CO   barrier 48.8 ± 0.6 kcal/mol
  [CH2-][C@]([NH3+])([SiH3])[C@H](O)OC   barrier 69.9 ± 0.6 kcal/mol
  CO/C(O)=C(\C)[SiH3].N   barrier 80.7 ± 0.6 kcal/mol
  CC(N)[SiH3].COC=O   barrier 80.8 ± 0.6 kcal/mol
  CO[C@H]([SiH3])[C@](C)(N)O   barrier 81.0 ± 0.6 kcal/mol
From N=C(Cl)OCBr.O=NC1=C(F)C1
  F[C@@]12CC1=NO[C@@](Cl)(OCBr)N2   barrier 14.9 ± 0.8 kcal/mol
  N=C(Cl)O[C@@H](Br)[C@]1(F)C/C1=N/O   barrier 43.7 ± 2.2 kcal/mol
From CC(F)N1C=NC1
  C=N/C=N/C(C)F   barrier 27.1 ± 0.5 kcal/mol
  C=N/C=N\C(C)F   barrier 41.1 ± 0.6 kcal/mol
  C=CN1C=NC1.F   barrier 48.5 ± 0.5 kcal/mol
  C1=NCN1.C=CF   barrier 66.9 ± 0.5 kcal/mol
From CCN1OC(C)(O)C1=O
  CCN(O)C(=O)C(C)=O   barrier 34.6 ± 0.6 kcal/mol
  CC(=O)O.CCN=C=O   barrier 43.7 ± 2.1 kcal/mol